Isomers by computed energy, kcal/mol (gas phase, no zero-point energy; best shapes found; ±0.5 kcal/mol)

C=CCC(=O)SC  0
CSC(=O)C1CC1  2
CSC1C=CCO1  12
CS[C@@]12C[C@@H]1CO2  43